Calculated start, saddle point and product (gas phase, electronic energies; ±0.5 kcal/mol)

C/N=C(/C)C(=N)Cl → C=N/C(C)=C(\N)Cl ([1,5] hydrogen shift)

Reactant (Å):
C -0.3 -1.9 -0.1
N -0.9 -0.7 -0.3
C -0.3 0.4 0.0
C -1.0 1.7 -0.1
C 1.1 0.5 0.5
N 2.2 0.3 -0.1
Cl 1.2 0.8 2.2
H 0.7 -1.9 0.4
H -1.0 -2.6 0.4
H -0.2 -2.4 -1.1
H -0.4 2.4 -0.8
H -1.1 2.2 0.8
H -2.0 1.6 -0.5
H 1.9 0.1 -1.1

Transition state (Å), 44.1 kcal/mol above it:
C -0.2 -1.8 -0.5
N -0.9 -0.6 -0.2
C -0.3 0.5 -0.0
C -1.2 1.7 0.2
C 1.1 0.5 0.4
N 1.8 -0.6 0.1
Cl 1.4 1.4 1.8
H 1.0 -1.5 0.2
H -0.8 -2.7 -0.2
H 0.3 -1.9 -1.4
H -0.7 2.6 -0.1
H -1.4 1.9 1.3
H -2.1 1.6 -0.3
H 1.9 -0.7 -0.9

Product (Å), at 6.0 kcal/mol:
C -0.9 -1.5 -1.0
N -0.9 -0.9 0.2
C -0.2 0.3 0.3
C -1.1 1.5 0.5
C 1.1 0.3 0.4
N 1.9 -0.8 0.4
Cl 2.0 1.8 0.6
H 1.4 -1.6 0.3
H -1.5 -2.4 -1.1
H -0.4 -1.1 -1.8
H -0.6 2.4 0.7
H -1.8 1.3 1.3
H -1.8 1.7 -0.4
H 2.7 -0.7 -0.1

Bond lengths, start to saddle to product (Å; atoms in order): C1–H8 1.09, 1.45, 2.64; N6–H8 2.72, 1.26, 1.01